Computed activation energies (gas phase, no zero-point energy; closed-shell steps only)

C=C(C)C1(C(C)S)C=C1

| product | barrier (kJ/mol) | kind |
|---|---|---|
| C=C[C@]1(C(=C)C)S[C@@H]1C | 143 ± 3 |  |
| CC1=C(C(C)S)C=CC1 | 177 ± 9 | [1,3] shift of a group |
| CC(C)=C1C=C1.CC=S | 195 ± 3 |  |
| CC1SC(C)(C)C12C=C2 | 214 ± 9 |  |
| C=CS.CC(C)=C1C=C1 | 278 ± 3 |  |
| C=C(C)[C@H]1C=CS[C@H]1C | 281 ± 3 |  |

CC[C@H]1CO[C@@H](ON=O)C1

| product | barrier (kJ/mol) | kind |
|---|---|---|
| CCC1COC(=O)C1.N=O | 171 ± 3 |  |
| CCC1C=COC1.O=NO | 185 ± 3 |  |
| CCC(CC=O)CON=O | 309 ± 3 |  |
| CCC(/C=C\ON=O)CO | 369 ± 3 |  |